Computed reactions, easiest found (electronic energies, gas phase; products apart; from a machine-learned potential)

Reactant: CC[C@@](C)(O)[C@H](N)F
Product: CCC(C)(O)C=N.F
Reaction energy: 66 ± 2 kJ/mol
Barrier: 183 ± 2 kJ/mol

Reactant: CC[C@@](C)(O)[C@H](N)F
Product: C=C(CC)C(N)F.O
Reaction energy: 76 ± 2 kJ/mol
Barrier: 304 ± 2 kJ/mol

Reactant: CC[C@@](C)(O)[C@H](N)F
Product: C.CCC(=O)C(N)F
Reaction energy: 53 ± 2 kJ/mol
Barrier: 378 ± 2 kJ/mol

Reactant: CC[C@@](C)(O)[C@H](N)F
Product: CC.CC(=O)C(N)F
Reaction energy: 64 ± 2 kJ/mol
Barrier: 382 ± 2 kJ/mol

* * *

Reactant: CC[C@@H]1C(=O)[C@H]1C(C)C
Product: CC/C=C(/O)C=C(C)C
Reaction energy: -56 ± 2 kJ/mol
Barrier: 191 ± 2 kJ/mol

Reactant: CC[C@@H]1C(=O)[C@H]1C(C)C
Product: C/C=C\C(O)=C/C(C)C
Reaction energy: -49 ± 2 kJ/mol
Barrier: 197 ± 2 kJ/mol

Reactant: CC[C@@H]1C(=O)[C@H]1C(C)C
Product: CC/C=C(\C=O)C(C)C
Reaction energy: -82 ± 2 kJ/mol
Barrier: 311 ± 2 kJ/mol

Reactant: CC[C@@H]1C(=O)[C@H]1C(C)C
Product: CC/C(C=O)=C/C(C)C
Reaction energy: -85 ± 2 kJ/mol
Barrier: 311 ± 2 kJ/mol

Reactant: CC[C@@H]1C(=O)[C@H]1C(C)C
Product: CCC1=C(O)C1C(C)C
Reaction energy: 86 ± 2 kJ/mol
Barrier: 321 ± 2 kJ/mol

* * *

Reactant: C1N=C2CC1NO2
Product: C=NC(=O)CC=N
Reaction energy: -411 ± 2 kJ/mol
Barrier: 22 ± 9 kJ/mol

Reactant: C1N=C2CC1NO2
Product: O=C1CN=CCN1
Reaction energy: -504 ± 2 kJ/mol
Barrier: 183 ± 3 kJ/mol